Loss of hydrogen: 6 computed examples (gas phase, electronic energies; products apart; closed-shell steps only)

barrier, reaction energy in kJ/mol
CCNC(C)=C=N | CC/N=C(\C)C#N.[H][H] | 256 ± 2 | 17 ± 2
[BH3-][OH+]CO | BOCO.[H][H] | 124 ± 1 | -45 ± 1
CC[C@@H]1C[C@H](CS)N1 | CC[C@@H]1C[C@]2(CS2)N1.[H][H] | 276 ± 2 | 143 ± 2
CN[C@@](C)(CS)[C@H](C)[SiH3] | C[C@@H]1[SiH2]CN[C@@]1(C)CS.[H][H] | 333 ± 3 | 47 ± 3
CCC1=C(S)SCC1 | CCC1=CCSC1=S.[H][H] | 320 ± 2 | 80 ± 2
N/C(Br)=C\O | N=C(Br)C=O.[H][H] | 312 ± 2 | 107 ± 2